Calculated barriers (gas phase, electronic energies; relative to separate molecules; closed-shell steps only; machine-learned potential)

From C[Si](C)(C)CC(C(=O)O)C1CC1
  C[Si](C)(C)CC(=C=O)C1CC1.O   barrier 81 ± 1 kcal/mol
  C=[Si](C)C.CC(C(=O)O)C1CC1   barrier 94 ± 1 kcal/mol

From C=C(F)/C(C)=C\O
  C/C(F)=C(/C)C=O   barrier 24 ± 1 kcal/mol
  C=C=C(C)C=O.F   barrier 41 ± 1 kcal/mol
  CC1=C(F)CC1O   barrier 55 ± 1 kcal/mol
  C=C(F)C(C)C=O   barrier 71 ± 1 kcal/mol

From C=C1CC=C1CPC
  C=C=C(C=C)CPC   barrier 41 ± 1 kcal/mol
  C=C1CCC1=C.C=P   barrier 43 ± 1 kcal/mol
  C=C1CCC12CP2C   barrier 53 ± 2 kcal/mol
  CPCC1=CC=C1C   barrier 87 ± 1 kcal/mol

From C#CC(C)(C)OC(=O)F
  CC(C)=C=COC(=O)F   barrier 37 ± 1 kcal/mol
  C#CC(=C)C.O=C(O)F   barrier 40 ± 1 kcal/mol
  CC(C)=C=CF.O=C=O   barrier 52 ± 1 kcal/mol
  CC1(C)C=C1OC(=O)F   barrier 59 ± 1 kcal/mol

From CC(C)[C@H]1O[Si@@H]1C(C)C
  CC(C)=C[SiH](O)C(C)C   barrier 43 ± 1 kcal/mol
  CC(C)C1[OH+][Si-]1C(C)C   barrier 58 ± 1 kcal/mol

From CC/N=C/C(=O)NC
  CC/N=C/C(O)=N\C   barrier 54 ± 1 kcal/mol
  CCN=C=C([O-])[NH2+]C   barrier 85 ± 1 kcal/mol
  C/C=N/C=C(\O)NC   barrier 85 ± 1 kcal/mol

From CC(C)C(CB(O)O)C(=O)O
  CC(C)C1CB(O)OC1(O)O   barrier 50 ± 1 kcal/mol
  CC(C)[C@H]1[C@H](B(O)O)C1(O)O   barrier 73 ± 1 kcal/mol
  CC(C)CCB(O)O.O=C=O   barrier 78 ± 1 kcal/mol
  CC(C)C(O)CB(O)O.[C-]#[O+]   barrier 106 ± 1 kcal/mol

From CS/C=C(\N)O.N=C1S[C@H]2S[C@@H]12
  CS[C@@H](C(=N)[C@@H]1S[C@@H]1S)C(N)=O   barrier 25 ± 1 kcal/mol

From O=C(O)C(CBr)[N+](=O)[O-]
  O=C=O.[O-]/[N+](O)=C/CBr   barrier 31 ± 1 kcal/mol
  O=C(O)/C=C/Br.O=NO   barrier 49 ± 1 kcal/mol
  O=C(O)/C=C\Br.O=NO   barrier 52 ± 1 kcal/mol
  O=C(O)/C(CBr)=[N+](/[O-])O   barrier 57 ± 1 kcal/mol
  O=C(O)O/[N+]([O-])=C\CBr   barrier 64 ± 1 kcal/mol
  O=NOC(CBr)C(=O)O   barrier 66 ± 1 kcal/mol

From CCC1=NCC(Br)C1
  Br.CCC1=NCC=C1   barrier 52 ± 1 kcal/mol
  Br.CCC1=NC=CC1   barrier 55 ± 1 kcal/mol
  CCC1=NCCC1Br   barrier 67 ± 1 kcal/mol
  C/C=C1\CC(Br)CN1   barrier 74 ± 1 kcal/mol
  C=C(CC)/N=C\CBr   barrier 96 ± 1 kcal/mol
  C=N/C(=C\CBr)CC   barrier 103 ± 1 kcal/mol

From CC[C@H]1C[C@@]12C=CC=[O+]2
  C[C@@H]1CC[C@@]12C=CC=[O+]2   barrier 24 ± 1 kcal/mol
  CC[C@H]1CC2=C[C@@H]1C=[O+]2   barrier 78 ± 1 kcal/mol

From N=CNC(=O)C1CCC1=O
  C#N.N=C(O)C1CCC1=O   barrier 38 ± 1 kcal/mol
  C=C.N=CNC(=O)C=C=O   barrier 47 ± 1 kcal/mol
  N=CN=C=O.OC1=CCC1   barrier 48 ± 1 kcal/mol
  C=C=O.C=CC(=O)NC=N   barrier 57 ± 1 kcal/mol
  O=C1N=CN[C@]2(O)CC[C@H]12   barrier 64 ± 1 kcal/mol
  N=CN=C=O.O=C1CCC1   barrier 88 ± 1 kcal/mol